Computed reactions, easiest found (electronic energies, gas phase; reactants and products apart; closed-shell steps only; from a machine-learned potential)

{"reactant": "BCOC#CS.NC1CCSS1", "reactions_kcal_mol": [{"product": "BCO[C][C@H](S)N[C@H]1CCSS1", "barrier": 59.0, "reaction_energy": 0.2, "error": 2.2, "type": "addition"}]}

* * *

{"reactant": "C=NC1=CON1", "reactions_kcal_mol": [{"product": "C=NC(=N)C=O", "barrier": 18.9, "reaction_energy": -60.2, "error": 2.0, "type": "ring opening"}, {"product": "C1N=C2NOC12", "barrier": 52.4, "reaction_energy": 36.7, "error": 0.4, "type": "ring closure (ring of 4)"}, {"product": "C=NC1[C]ON1", "barrier": 63.8, "reaction_energy": 39.1, "error": 0.5, "type": "[1,2] hydrogen shift"}]}

* * *

{"reactant": "COC1(C#CC#N)CN1", "reactions_kcal_mol": [{"product": "C=O.N#CC=C=C1CN1", "barrier": 54.0, "reaction_energy": 22.0, "error": 0.6, "type": "loss of formaldehyde"}, {"product": "COC1=C=C(C#N)NC1", "barrier": 63.8, "reaction_energy": -3.3, "error": 0.7, "type": "[1,3] shift of a group"}, {"product": "CO.N#CC#CC1=NC1", "barrier": 66.1, "reaction_energy": 26.8, "error": 0.7, "type": "loss of methanol"}, {"product": "C#CC#N.COC1=NC1", "barrier": 77.0, "reaction_energy": 28.4, "error": 0.6}, {"product": "COC(=C=CC#N)C=N", "barrier": 81.3, "reaction_energy": -15.6, "error": 0.6}, {"product": "COC12CN1/C2=C/C#N", "barrier": 90.9, "reaction_energy": 2.0, "error": 0.7}]}

* * *

{"reactant": "C=C(Cl)[C@]1([C@@](C)(N)C=O)CO1", "reactions_kcal_mol": [{"product": "C=C(Cl)C(=O)CC(C)(N)C=O", "barrier": 58.7, "reaction_energy": -27.1, "error": 2.1}, {"product": "C/C(Cl)=C1/CO1.C=C(N)C=O", "barrier": 62.8, "reaction_energy": 25.1, "error": 0.8}, {"product": "C=C(Cl)C1CO1.CC(N)=C=O", "barrier": 75.7, "reaction_energy": 31.1, "error": 2.1}, {"product": "C=C(Cl)C1CO1.CC(=N)C=O", "barrier": 87.7, "reaction_energy": 18.7, "error": 0.8}]}

* * *

{"reactant": "C=N/C(S)=C\\C.NC(N)(O)F", "reactions_kcal_mol": [{"product": "C/C=C(/S)NCNC(N)(O)F", "barrier": 43.2, "reaction_energy": -13.0, "error": 0.8, "type": "addition"}]}

* * *

{"reactant": "CCPC(C)=C=C(N)CO", "reactions_kcal_mol": [{"product": "CCP/C(C)=C/C1(N)CO1", "barrier": 35.9, "reaction_energy": -0.9, "error": 0.7}, {"product": "C=O.CCPC(C)C#CN", "barrier": 48.2, "reaction_energy": 27.3, "error": 0.7, "type": "loss of formaldehyde"}, {"product": "CCP1=C(C)C=1C(N)CO", "barrier": 58.5, "reaction_energy": -2.8, "error": 2.1}, {"product": "C.CCPC#CC(=N)CO", "barrier": 80.9, "reaction_energy": 14.4, "error": 0.7, "type": "loss of methane"}]}

* * *

{"reactant": "ClC1C=C=C(Br)CC1", "reactions_kcal_mol": [{"product": "Cl[C@H]1C2=C(Br)CC[C@H]21", "barrier": 45.7, "reaction_energy": 7.8, "error": 2.1}, {"product": "C#CC(=C)Br.C=CCl", "barrier": 52.0, "reaction_energy": 21.9, "error": 0.6, "type": "retro-[4+2] cycloaddition"}, {"product": "BrC1=C=CC=CC1.Cl", "barrier": 54.4, "reaction_energy": 17.2, "error": 0.6, "type": "loss of hydrogen chloride"}, {"product": "Cl[C@H]1CCC2=C(Br)[C@H]21", "barrier": 54.4, "reaction_energy": 9.6, "error": 2.1}, {"product": "BrC1=C=C=CCC1.Cl", "barrier": 56.3, "reaction_energy": 41.2, "error": 2.1, "type": "loss of hydrogen chloride"}, {"product": "Br.ClC1C=C=C=CC1", "barrier": 69.3, "reaction_energy": 41.9, "error": 2.1, "type": "loss of hydrogen bromide"}]}

* * *

{"reactant": "NCCC(O)OC=C=O", "reactions_kcal_mol": [{"product": "C=O.NCCC=O.[C-]#[O+]", "barrier": 40.3, "reaction_energy": -1.6, "error": 0.6}, {"product": "NCCC=O.O=CC=O", "barrier": 41.5, "reaction_energy": -2.2, "error": 0.7}, {"product": "NCCC1OC=C(O)O1", "barrier": 47.7, "reaction_energy": -9.2, "error": 0.7}, {"product": "NCCC=O.O=C=CO", "barrier": 48.0, "reaction_energy": 15.2, "error": 0.6}, {"product": "NC/C=C/O.O=CC=O", "barrier": 50.0, "reaction_energy": 7.3, "error": 0.6}]}